Isomers by computed energy, kcal/mol (gas phase, electronic energies; best shapes found; ±0.6 kcal/mol)

C[C@H]1CCN[C@@H]1/C(O)=N/C#N  0.0
C[C@H]1CCN[C@@H]1C(=O)N=C=N  2.8
CCCC/N=C/C(=O)N=C=N  17.9

C/C(=C\C=O)NN=S  0.0
CC(=C=CO)NN=S  25.3
CC(=C=CO)/N=N/S  27.5
CC(=C=CO)NS#N  28.1
CC1(C#CO)NN1S  54.9

O=C=COC1=CC(=O)OC1  0.0
C#COC1=C(O)COC1=O  23.5
C#COC1C(=O)COC1=O  27.5
C#COC1=C(O)OCC1=O  35.2
C#COC1C(=O)OC=C1O  37.1
C#COC(=C=O)C(=O)CO  52.4

CC(/C=C1\CCS1)CN  0.0
CC1CN/C1=C\CCS  7.8
CC(C#CCCS)CN  14.8